Computed reactions, easiest found (gas phase, no zero-point energy; products apart; ±0.7 kcal/mol)

**CCC[C@](C)(F)P[C@H](C)Br**

| product | barrier (kcal/mol) | reaction energy (kcal/mol) |
|---|---|---|
| CC=[PH](Br)C(C)(F)CCC | 45.4 | 11.6 |
| Br.C/C=P\C(C)(F)CCC | 48.0 | 19.9 |
| CCC/C(C)=P/C(C)Br.F | 51.0 | 10.1 |